Calculated reaction energies (electronic energies, gas phase; relative to separate molecules; products apart, ions in contact; closed-shell steps only; machine-learned potential)

F/[C:2](Br)=C(/Cl)[OH:1].S=C=NP1[CH:3]=[N:4]1>>F[C@@:2](Br)(C(Cl)=[O:1])[C@H:3]1P(N=C=S)[NH:4]1
broken O1-H5; formed C2-C3, H5-N4
ΔE -196 ± 4 kJ/mol

F/[C:2](Br)=C(/Cl)[OH:1].S=[C:3]=[N:4]P1C=N1>>F[C:2](Br)(C(Cl)=[O:1])[C:3](=S)[NH:4]P1=CN=1
broken O1-H5; formed C2-C3, H5-N4
ΔE -108 ± 4 kJ/mol

C1=NP1N=[C:4]=[S:3].F/[C:2](Br)=C(/Cl)[OH:1]>>F[C:2](Br)(C(Cl)=[O:1])/[C:4](=N/P1C=N1)[SH:3]
broken O1-H5; formed C2-C4, H5-S3
ΔE -75 ± 4 kJ/mol

C1=NP1N=[C:3]=[S:2].F/C(Br)=C(/Cl)[OH:1]>>F/C(Br)=C(/Cl)[O:1]/[C:3](=N\P1C=N1)[SH:2]
broken O1-H4; formed O1-C3, H4-S2
ΔE 31 ± 4 kJ/mol

F/C(Br)=C(/Cl)[OH:1].S=C=N[P:2]1N=[CH:3]1>>F/C(Br)=C(/Cl)[O:1][P:2](N=C=S)N=[CH2:3]
broken O1-H4, P2-C3; formed O1-P2, H4-C3
ΔE -164 ± 4 kJ/mol

CC[Si@](C)([C@@H](C)[SiH2:3]N)[CH2:1][O:2]C>>CC[Si](C)([C@@H](C)[Si@H:3](N)[O:2]C)[CH3:1]
broken C1-O2, Si3-H4; formed C1-H4, O2-Si3
ΔE -209 ± 3 kJ/mol

CC[Si@](C)([C@@H](C)[SiH2]N)[CH2:1][O:2][CH3:3]>>CC[Si](C)(C(C)[SiH2]N)[CH3:1].[O:2]=[CH2:3]
broken C1-O2, C3-H4; formed C1-H4
ΔE 18 ± 3 kJ/mol

CCO[CH:2]=[CH2:1].CSS/[CH:4]=N\[CH3:3]>>CCO[C@@H:2]([CH3:1])[C@H:4](N=[CH2:3])SSC
broken C3-H5; formed C1-H5, C2-C4
ΔE -81 ± 3 kJ/mol

CCO[CH:2]=[CH2:1].CSS/[CH:4]=N\[CH3:3]>>CCO[C@@H:2]([CH3:1])[C@@H:4](N=[CH2:3])SSC
broken C3-H5; formed C1-H5, C2-C4
ΔE -75 ± 3 kJ/mol

C/N=[CH:3]\[S:4]SC.CCO[CH:2]=[CH2:1]>>CCO[CH:2]([CH2:1]/[CH:3]=N\C)[S:4]SC
broken C3-S4; formed C1-C3, C2-S4
ΔE -73 ± 3 kJ/mol

CC1=[C:1](C(C(O)Br)=[NH:2])[N:3]1[CH3:4]>>CC(=[C:1]=C(C(O)Br)[NH2:2])[N:3]=[CH2:4]
broken C1-N3, C4-H5; formed N2-H5
ΔE -121 ± 3 kJ/mol

CC1=C(C(=N)[CH:1]([OH:2])[Br:3])N1C>>CC1=C(C(=N)[CH:1]=[O:2])N1C.[BrH:3]
broken C1-Br3, O2-H4; formed Br3-H4
ΔE 64 ± 3 kJ/mol

C[N:2]1C(C(=N)C(O)Br)=C1[CH3:1]>>C[NH+:2]1C(=[CH2:1])[C-]1C(=N)C(O)Br
broken C1-H3; formed N2-H3
ΔE 41 ± 3 kJ/mol

Cl[CH:4]1C(=[S:3])CC[C:2]1=[NH:1]>>Cl/[CH:4]=C(\CC[C:2]#[N:1])[SH:3]
broken N1-H5, C2-C4; formed S3-H5
ΔE -4 ± 2 kJ/mol

N=[C:1]1CCC(=[S:2])[CH:3]1Cl>>N=[C:1]1CC/C(=[CH:3]\Cl)[S:2]1
broken C1-C3; formed C1-S2
ΔE -29 ± 2 kJ/mol

N=C1C[CH2:1]C(=[S:2])C1Cl>>N=C1C[CH:1]=C([SH:2])C1Cl
broken C1-H3; formed S2-H3
ΔE -9 ± 2 kJ/mol

S=C1C[CH2:2]C(=[NH:1])C1Cl>>S=C1C[CH:2]=C([NH2:1])C1Cl
broken C2-H3; formed N1-H3
ΔE -10 ± 2 kJ/mol

S=C1C(Cl)C(=[NH:1])C[CH2:2]1>>[S-]C1=[CH:2]CC(=[NH2+:1])C1Cl
broken C2-H3; formed N1-H3
ΔE 115 ± 2 kJ/mol

CC(=O)[O+:1]1C[CH:2]1[C:3](C)(C)[CH3:4]>>CC(=O)[O:1]C[CH:2]([C+:3](C)C)[CH3:4]
broken O1-C2, C3-C4; formed C2-C4
ΔE -58 ± 2 kJ/mol

CC(C)(C)C1C[O+:1]1[C:3](=O)[CH3:2]>>CC(C)(C)C1C[OH+:1]1.O=[C:3]=[CH2:2]
broken O1-C3, C2-H4; formed O1-H4
ΔE 85 ± 2 kJ/mol

CC([O+:2]1C(C(C)(C)C)[CH2:1]1)=[O:3]>>CC1=[O+:3][CH2:1]C(C(C)(C)C)[O:2]1
broken C1-O2; formed C1-O3
ΔE -160 ± 2 kJ/mol

CC(=O)[O+:2]1[CH2:1][CH:3]1C(C)(C)C>>CC(=O)/[O+:2]=[C:3](/C(C)(C)C)[CH3:1]
broken C1-O2, C3-H4; formed C1-H4
ΔE -113 ± 2 kJ/mol

C[C:4](C)([CH:3]1[CH2:1][O+:2]1[C:7](=O)[CH3:6])[CH3:5]>>C[C+:4](C)[CH:3]([CH2:1][C:7](=O)[O:2][CH3:6])[CH3:5]
broken C1-O2, O2-C3, C4-C5, C6-C7; formed C1-C7, O2-C6, C3-C5
ΔE -51 ± 2 kJ/mol

C[C:1]#Cc1o[nH]c(=O)c1[CH3:2]>>C[CH:1]=C=c1o[nH]c(=O)c1=[CH2:2]
broken C2-H3; formed C1-H3
ΔE 71 ± 3 kJ/mol

C[SiH2]C[CH:2]=[S:3].FCNC[SiH3:1]>>C[SiH2]C[CH:2]([SiH2:1]CNCF)[SH:3]
broken Si1-H4; formed Si1-C2, H4-S3
ΔE -106 ± 3 kJ/mol

C[SiH2]C[CH:2]=[S:3].FC[NH:1]C[SiH3]>>C[SiH2]C[CH2:2][S:3][N:1](CF)C[SiH3]
broken N1-H4; formed N1-S3, H4-C2
ΔE -37 ± 3 kJ/mol

C[SiH2]C[CH:3]=[S:4].FCN[CH2:1][SiH3:2]>>C[SiH2]C[CH:3]([CH2:1]NCF)[S:4][SiH3:2]
broken C1-Si2; formed C1-C3, Si2-S4
ΔE -161 ± 3 kJ/mol

C[C@H]1C[C@@H]1[C@@H:1]([SiH3:2])[CH2:3][NH2:4]>>C[C@H]1C[C@@H]1[CH:1]=[CH2:3].[SiH3:2][NH2:4]
broken C1-Si2, C3-N4; formed Si2-N4
ΔE 6 ± 2 kJ/mol

C[C@H:1]1C[C@@H:2]1[C@@H:3]([SiH3])CN>>C[CH2:1]C/[CH:2]=[C:3](\[SiH3])CN
broken C1-C2, C3-H4; formed C1-H4
ΔE -31 ± 2 kJ/mol

NC[C@H]([SiH3])[C@@H]1[C@@H:2]([CH3:1])[CH2:3]1>>NC[C@H]([SiH3])[C@H]([CH:2]=[CH2:1])[CH3:3]
broken C1-H4, C2-C3; formed C3-H4
ΔE -19 ± 2 kJ/mol

F[B-:3](F)(F)[O:1]/C(Cc1cccs1)=N\[N+]#[N:2]>>F[B:3](F)F.c1csc(Cc2nn[n:2][o:1]2)c1
broken O1-B3; formed O1-N2
ΔE 101 ± 4 kJ/mol

N#[N+:5]/[N:4]=[C:2](/[CH2:1]c1cccs1)[O:3][B-:6](F)(F)F>>F[B:6](F)F.N#[N:5].c1csc([CH2:1][N:4]=[C:2]=[O:3])c1
broken C1-C2, O3-B6, N4-N5; formed C1-N4
ΔE -176 ± 4 kJ/mol

N#[N+:2]/[N:1]=C(/C[c:3]1cccs1)O[B-](F)(F)F>>F[B-](F)(F)OC1=[N:1][C:3]2(C=CC=[S+]2)C1.N#[N:2]
broken N1-N2; formed N1-C3
ΔE 26 ± 5 kJ/mol

FC[C:2](F)([NH2:1])[Cl:3]>>FC[C:2](F)=[NH:1].[ClH:3]
broken N1-H4, C2-Cl3; formed Cl3-H4
ΔE 54 ± 2 kJ/mol

N[C:1](F)([Cl:2])[CH2:3][F:4]>>N[C:1](F)([CH2:3][Cl:2])[F:4]
broken C1-Cl2, C3-F4; formed C1-F4, Cl2-C3
ΔE -41 ± 2 kJ/mol

FC[C:2](Cl)([NH2:1])[F:3]>>FC[C:2](Cl)=[NH:1].[FH:3]
broken N1-H4, C2-F3; formed F3-H4
ΔE 55 ± 2 kJ/mol

N[C:1](Cl)([F:2])[CH2:3]F>>N/[C:1](Cl)=[CH:3]\F.[FH:2]
broken C1-F2, C3-H4; formed F2-H4
ΔE 84 ± 2 kJ/mol

FC(Cl)([NH2:1])[CH2:2][F:3]>>FC1(Cl)[NH:1][CH2:2]1.[FH:3]
broken N1-H4, C2-F3; formed N1-C2, F3-H4
ΔE 135 ± 2 kJ/mol

N[CH:1]1N=C[N:2]1S>>N/[CH:1]=N/C=[N:2]/S
broken C1-N2
ΔE -89 ± 2 kJ/mol

N[CH:1]1[N:2]=[CH:3][N:4]1S>>N/[CH:1]=[N:4]\S.[N:2]#[CH:3]
broken C1-N2, C3-N4
ΔE -41 ± 2 kJ/mol